O=C(F)Cc1cccs1 with 5 partners: lowest computed barriers found (gas phase, no zero-point energy; relative to the pair in contact; products in contact; closed-shell steps only; ±0.8 kcal/mol)

acetylium: CC(=O)C1(CC(=O)F)C=CC=[S+]1, barrier 8 kcal/mol, ΔE 4 kcal/mol
acetate: CC(=O)O.[O-]/C(F)=C/c1cccs1, barrier 9 kcal/mol, ΔE 3 kcal/mol
methoxide: CO.O=C(F)Cc1cc[c-]s1, barrier 1 kcal/mol, ΔE -5 kcal/mol
chloride: O=C(F)C/C(Cl)=C\C=C/[S-], barrier 61 kcal/mol, ΔE 34 kcal/mol
bromide: O=C(F)C/C(Br)=C\C=C/[S-], barrier 63 kcal/mol, ΔE 41 kcal/mol